Computed reactions and their energies (gas phase, electronic energies; reactants and products apart; closed-shell steps only; from a machine-learned potential, ±0.7 kcal/mol)

# CO/C=C1\N=C(C)COC1N

| product | reaction energy (kcal/mol) | kind |
|---|---|---|
| CO/C=C(C=N)\N=C(\C)CO | +11.5 |  |
| CC1=N[C@@](C)(C=O)[C@H](N)OC1 | -17.9 | [1,3] shift of a group |
| COCC1=NC(C)=COC1N | -2.0 | [1,5] hydrogen shift |
| CC1=N[C@@](C)(C=O)[C@@H](N)OC1 | -18.6 | [1,3] shift of a group |

# C[C@@H]1OCO[C@]1(S)Cl

| product | reaction energy (kcal/mol) | kind |
|---|---|---|
| CC1OCOC1=S.Cl | +1.8 | loss of hydrogen chloride |
| CC(OCO)C(=S)Cl | +4.6 |  |
| CC(OCCl)C(=O)S | -8.5 |  |
| C=CC(S)(Cl)OCO | +13.9 |  |
| C/C(OCO)=C(\S)Cl | +10.8 |  |

# CPC(N)=C=S.N=NC(N)ON

| product | reaction energy (kcal/mol) | kind |
|---|---|---|
| CPC(=N)C(=S)N(N)C(N)ON | -41.8 | addition |